Computed activation energies (gas phase, no zero-point energy; relative to separate molecules; closed-shell steps only; machine-learned potential)

reaction, barrier (kJ/mol)
CCC(C)(C)C(N)(CC)N=N >> C=C.CCC(C)(C)/C(N)=N/N  236 ± 3
C/C=C(/CC=O)N1CS1 >> C=C/C(CC=O)=N\CS  134 ± 9
C/C=C(/CC=O)N1CS1 >> C=C/C(CC=O)=N/CS  151 ± 3
C/C=C(/CC=O)N1CS1 >> C/C=C(CC=O)\N=C\S  153 ± 9
C/C=C(/CC=O)N1CS1 >> C=S=N/C(=C\C)CC=O  176 ± 9
C/C=C(/CC=O)N1CS1 >> C=C/C(CC=O)=N/SC  269 ± 3
C=C/C=C\C=C\P(C)C >> CP(C)C1C=CC=CC1  133 ± 3
S=c1nc(Cl)oo1 >> O=C(Cl)/N=C1\OS1  12 ± 2
N[C@]12CO[C@@]1(Cl)C2 >> C=C1OCC1(N)Cl  142 ± 2
N[C@]12CO[C@@]1(Cl)C2 >> C=O.NC1=C(Cl)C1  274 ± 9
N[C@]12CO[C@@]1(Cl)C2 >> COC1(Cl)CC1=N  420 ± 2
C/C(Br)=C(/N)F.NC1C=C1CO >> C=C(Br)[C@](N)(F)[C@H]1[C@H](N)[C@@H]1CO  110 ± 4
CC(=O)COC#CC1CN1 >> C=[NH+][CH-]C#COCC(C)=O  186 ± 3
CC(=O)COC#CC1CN1 >> C=C(O)COC#CC1CN1  301 ± 3
CC(=O)COC#CC1CN1 >> CC(=O)COC=C=CC=N  327 ± 3
CC(=O)COC#CC1CN1 >> CC(=O)CO/C=C1\C2CN12  372 ± 3
C#C/C(=N\N=C)C(C)=C=C >> C#CC1=C(C)C(=C)N1N=C  132 ± 3
C#C/C(=N\N=C)C(C)=C=C >> C#CC1(C)C(=C)/C1=N\N=C  244 ± 3